Computed reactions and their energies (gas phase, no zero-point energy; reactants and products apart; closed-shell steps only)

Reactions of C=C1C(O)=C2POC1CN2N
→ C=C1C(=O)[C@@H]2PO[C@H]1CN2N: ΔE -46 ± 1 kcal/mol  ([1,3] hydrogen shift)
→ C=C=C(O)C(=P)N(N)CC=O: ΔE +5 ± 1 kcal/mol


Reactions of CC=C=N[C@@]1(S)CCP[C@@H]1P
→ CCC#N.PC1PCCC1=S: ΔE -12 ± 1 kcal/mol
→ CCC#N.PC1PCC=C1S: ΔE -10 ± 1 kcal/mol
→ CC=C=[NH+][C@@]1([S-])CCP[C@@H]1P: ΔE +29 ± 1 kcal/mol  ([1,3] hydrogen shift)
→ C/C=C\N=C(/S)CCPC=P: ΔE +2 ± 1 kcal/mol
→ CC=C=NC1(S)CCP2[PH3]C21: ΔE +47 ± 1 kcal/mol
→ CC#C/N=C1\CCPC1P.S: ΔE +22 ± 1 kcal/mol  (loss of hydrogen sulfide)


Reactions of CC(C)=C=CCO
→ C#CC(C)C.C=O: ΔE +22 ± 1 kcal/mol  (loss of formaldehyde)
→ C=C(C)/C=C/CO: ΔE -14 ± 1 kcal/mol  ([1,3] hydrogen shift)
→ CC(C)=CC1CO1: ΔE -1 ± 1 kcal/mol
→ C=C=C=C(C)C.O: ΔE +18 ± 1 kcal/mol  (loss of water)
→ CC(C)C1=CCO1: ΔE 0 ± 1 kcal/mol
→ C=C=C(C)C.C=O: ΔE +20 ± 1 kcal/mol  (loss of formaldehyde)


Reactions of C[C@@]1([C@@H]2NO2)ON[C@@H]1N
→ C[C@@]1(NC=O)ON[C@@H]1N: ΔE -68 ± 1 kcal/mol
→ C[C@](C=[NH2+])(O[NH-])[C@@H]1NO1: ΔE +45 ± 2 kcal/mol  (ring opening)
→ C[C@]1([C@@H]2NO2)C=NO1.N: ΔE +10 ± 1 kcal/mol  (loss of ammonia)
→ C/C(=C1\NO1)C(N)NO: ΔE +2 ± 1 kcal/mol


Reactions of C=C1OC=C1C.CO[C]C1=NS1
→ CO[C@@]1(C2=NS2)C[C@@]12OC=C2C: ΔE -57 ± 1 kcal/mol  ([2+1] cycloaddition)


Reactions of CCC[Si@@]1(CC)COC[C@@H]1C
→ C=C(C)[Si](CC)(CO)CCC: ΔE +6 ± 1 kcal/mol
→ C/C=C\OC[SiH](CC)CCC: ΔE +20 ± 1 kcal/mol